Easiest reactions found, calculated (gas phase, no zero-point energy; reactants and products apart)

Reactant: N/C=N/C#CN(CS)C(=O)S
Product: N/C=N/C#CN(CS)C(O)=S
Reaction energy: 14 ± 3 kJ/mol
Barrier: 150 ± 3 kJ/mol

Reactant: N/C=N/C#CN(CS)C(=O)S
Product: N/C=N/C#CNCS.O=C=S
Reaction energy: 10 ± 3 kJ/mol
Barrier: 168 ± 3 kJ/mol

Reactant: N/C=N/C#CN(CS)C(=O)S
Product: N/C=N/C1=CN(C(=O)S)CS1
Reaction energy: -163 ± 3 kJ/mol
Barrier: 226 ± 9 kJ/mol

* * *

Reactant: C/N=C1/CC1Br.C1=CCSC=C1
Product: CN1[C@H]2C=C[C@H](SC2)[C@]12C[C@@H]2Br
Reaction energy: -144 ± 4 kJ/mol
Barrier: 97 ± 4 kJ/mol

Reactant: C/N=C1/CC1Br.C1=CCSC=C1
Product: CN1[C@H]2C=C[C@H](CS2)[C@@]12C[C@H]2Br
Reaction energy: -139 ± 4 kJ/mol
Barrier: 121 ± 4 kJ/mol

Reactant: C/N=C1/CC1Br.C1=CCSC=C1
Product: CN[C@]1(C2C=CSC=C2)C[C@@H]1Br
Reaction energy: -129 ± 4 kJ/mol
Barrier: 128 ± 4 kJ/mol

Reactant: C/N=C1/CC1Br.C1=CCSC=C1
Product: C/N=C1/[C@H]([C@@H]2C=CCCS2)[C@H]1Br
Reaction energy: -85 ± 4 kJ/mol
Barrier: 218 ± 9 kJ/mol

Reactant: C/N=C1/CC1Br.C1=CCSC=C1
Product: C/N=C1/C[C@]1(Br)[C@H]1C=CCSC1
Reaction energy: -92 ± 4 kJ/mol
Barrier: 224 ± 4 kJ/mol

* * *

Reactant: CC#CC(S)=C=CCO
Product: CC#CC(=S)/C=C\CO
Reaction energy: -71 ± 3 kJ/mol
Barrier: 186 ± 3 kJ/mol

Reactant: CC#CC(S)=C=CCO
Product: C#CC(S)C#CC.C=O
Reaction energy: 114 ± 3 kJ/mol
Barrier: 209 ± 3 kJ/mol

Reactant: CC#CC(S)=C=CCO
Product: C=C=C1C(S)=C1CCO
Reaction energy: 82 ± 3 kJ/mol
Barrier: 242 ± 3 kJ/mol

Reactant: CC#CC(S)=C=CCO
Product: CC=C=C(S)C#CCO
Reaction energy: 11 ± 3 kJ/mol
Barrier: 261 ± 3 kJ/mol

* * *

Reactant: CO[C@H](C)[C@H](S)[SiH2]O
Product: C/C=C\S.CO[SiH2]O
Reaction energy: -36 ± 2 kJ/mol
Barrier: 139 ± 2 kJ/mol

Reactant: CO[C@H](C)[C@H](S)[SiH2]O
Product: C/C=C(/S)[SiH2]O.CO
Reaction energy: 74 ± 2 kJ/mol
Barrier: 259 ± 2 kJ/mol

Reactant: CO[C@H](C)[C@H](S)[SiH2]O
Product: COC(C)C=S.O[SiH3]
Reaction energy: 145 ± 2 kJ/mol
Barrier: 292 ± 2 kJ/mol

Reactant: CO[C@H](C)[C@H](S)[SiH2]O
Product: CO/C(C)=C/[SiH2]O.S
Reaction energy: 58 ± 2 kJ/mol
Barrier: 298 ± 2 kJ/mol

Reactant: CO[C@H](C)[C@H](S)[SiH2]O
Product: C/C=C/OC.O[SiH2]S
Reaction energy: 19 ± 2 kJ/mol
Barrier: 310 ± 2 kJ/mol

Reactant: CO[C@H](C)[C@H](S)[SiH2]O
Product: COC(C)/C=[SiH]/O.S
Reaction energy: 180 ± 2 kJ/mol
Barrier: 377 ± 2 kJ/mol

* * *

Reactant: ClC1CCC1.SC1=CSCN1
Product: Cl.S=C1NCSC1C1CCC1
Reaction energy: -97 ± 3 kJ/mol
Barrier: 212 ± 3 kJ/mol

* * *

Reactant: NN(Br)C(=C=O)C(O)Br
Product: N/N=C(/C(=O)Br)C(O)Br
Reaction energy: -179 ± 3 kJ/mol
Barrier: 22 ± 3 kJ/mol

Reactant: NN(Br)C(=C=O)C(O)Br
Product: N=NBr.OC#CC(O)Br
Reaction energy: 148 ± 3 kJ/mol
Barrier: 224 ± 3 kJ/mol